[1,5] hydrogen shift, calculated (electronic energies, gas phase; closed-shell steps only)

(barrier, reaction energy; kJ/mol)
CCC(CC)=C(F)N=O | C/C=C(CC)\C(F)=N/O | 98 ± 3 | -58 ± 3
CCC1=C(Cl)C(C#CBr)N=C1 | CCC1=CN=C(C#CBr)C1Cl | 130 ± 3 | -3 ± 3
C=C/C(C)=C\CN | C/C=C(C)\C=C\N | 149 ± 2 | -32 ± 2
C/C=C(/C=C(\C)CC)CCO | C=C(/C=C(\CC)CCO)CC | 161 ± 2 | +4 ± 2
C=N/C=C(/C)[C@H]1O[C@@H]1C | C/N=C\C(C)=C1/OC1C | 183 ± 3 | +43 ± 3
NNC(N)C(O)=C=C=C=O | NNC(N)C(=O)C#CC=O | 198 ± 3 | -60 ± 3
C#C/N=C(/CNS)C(=C)Cl | C#C[N-]/C(CN=[SH+])=C(/C)Cl | 210 ± 3 | +143 ± 9
OC1=C(Cl)C(Cl)=NCC1 | OC1=CCNC(Cl)=C1Cl | 235 ± 3 | +41 ± 3
NCC(=O)C#CC=S | NCC(O)=C=C=C=S | 254 ± 2 | +46 ± 2